Loss of ammonia: 12 computed examples (gas phase, no zero-point energy; products apart; closed-shell steps only; machine-learned potential, ±3 kJ/mol)

(barrier, reaction energy; kJ/mol)
- C=C1CCC(N)/C1=C\O → C=C1CCC=C1C=O.N: 118, 37
- N/C(=C/S)C(N)(O)CO → N.N/C(=C/S)C(=O)CO: 158, 40
- C=CC(=C=O)C(N)O → C=CC(=C=O)C=O.N: 172, 24
- NC(=S)C(N)N → N.N=CC(N)=S: 212, 54
- C#CC(N)(CC)NNC → C#C/C(CC)=N\NC.N: 232, 1
- CN[C@@H](N)[C@@](C)(NS)SN → C/N=C/C(C)(NS)SN.N: 232, 46
- CC#C[C@@H](CN)[C@@](C)(F)CC → C=C(C#CC)C(C)(F)CC.N: 246, 55
- C/C=C(\C=N\N)N(C)C → C/C=C(\C#N)N(C)C.N: 252, -91
- CC1=CC[C@@H](C)[C@@H]1N → CC1=CCC(C)=C1.N: 306, 41
- CC1=C(Cl)C(N)CCB1O → CC1=C(Cl)C=CCB1O.N: 306, 44
- C=CC(N)(F)/C(Br)=C/C → C=C/C(F)=C(/Br)C=C.N: 322, 80
- NNC1CCOCC1=C=O → N.N=C1CCOCC1=C=O: 340, -69